Easiest reactions found, calculated (gas phase, electronic energies; products apart; closed-shell steps only; machine-learned potential)

Reactions of COc1ccc(CPNC(C)=O)cc1
→ C[O+]=C1C=CC(C[P-]NC(C)=O)C=C1: barrier 67.6 ± 2.2 kcal/mol, ΔE = 60.0 ± 2.3 kcal/mol  ([1,3] hydrogen shift)


Reactions of C[Si](C)(C)PC[N+](=O)[O-]
→ C[Si](C)(C)O[N+]1([O-])CP1: barrier 41.8 ± 2.1 kcal/mol, ΔE = 15.3 ± 0.6 kcal/mol
→ C=P[Si](C)(C)C.O=NO: barrier 42.1 ± 0.6 kcal/mol, ΔE = 19.7 ± 0.6 kcal/mol
→ C=P.C[Si](C)(C)ON=O: barrier 44.5 ± 0.6 kcal/mol, ΔE = 0.3 ± 0.6 kcal/mol
→ C=[N+]([O-])OP[Si](C)(C)C: barrier 57.0 ± 0.6 kcal/mol, ΔE = 12.5 ± 0.6 kcal/mol  ([1,3] shift of a group)
→ C[Si](C)(C)[PH](=O)CN=O: barrier 60.1 ± 2.1 kcal/mol, ΔE = -21.5 ± 0.6 kcal/mol  ([1,3] shift of a group)
→ C[Si](C)(C)PCON=O: barrier 64.7 ± 0.6 kcal/mol, ΔE = 3.1 ± 0.6 kcal/mol  ([1,2] shift of a group)


Reactions of C#CCPCCc1ccccc1
→ C1=CPCCC2(C=1)C=CC=CC2: barrier 66.5 ± 0.8 kcal/mol, ΔE = 25.1 ± 0.8 kcal/mol
→ C#CCP1CCC2=CC=CCC21: barrier 91.5 ± 0.9 kcal/mol, ΔE = 13.2 ± 0.8 kcal/mol